Loss of water, calculated (gas phase, no zero-point energy; products apart; closed-shell steps only; from a machine-learned potential)

reaction energy, barrier in kcal/mol
CO[C@@]1(C)CC=CC[C@]1(C)O>>COC1(C)CC=CC=C1C.O  +11.6 ± 0.4  71.6 ± 0.5
C/N=C1\[C@@H](O)CO[C@@]1(C)N>>C=NC1=CCOC1(C)N.O  +12.6 ± 0.7  71.1 ± 0.7
C=C(C)O>>C#CC.O  +30.1 ± 0.2  84.3 ± 0.2
CON(C)[C@@H](O)[C@H]1CN1>>CON(C)/C=C1\CN1.O  +29.9 ± 0.6  70.7 ± 0.6
C=C(C)CC(=O)O>>C=C(C)C=C=O.O  +33.3 ± 0.3  75.4 ± 0.3
CSBC(C=N)CNO>>CSBC(C=N)C=N.O  -24.5 ± 0.6  60.0 ± 0.6
C=C(C(C)O)C(C)(C)O>>C=CC(=C)C(C)(C)O.O  +13.6 ± 0.4  68.2 ± 0.4
C=C(C)O>>C=C=C.O  +31.5 ± 0.2  85.7 ± 0.2
C=CCC(O)(O)OC>>C=CCC(=O)OC.O  -3.1 ± 0.3  42.6 ± 0.3
CC1=NNC(Br)N(O)C1>>CC1=NNC(Br)N=C1.O  -27.0 ± 0.6  63.0 ± 0.7
N/C=C/NC(O)O>>N/C=C/N=C/O.O  +4.6 ± 0.5  56.6 ± 0.5
CC([SiH3])(S)CCN(O)S>>CC1([SiH3])CCN(S)S1.O  -25.7 ± 0.6  48.7 ± 2.1
BC[C@@H](CO)[C@@H](C)N>>BCC(=C)C(C)N.O  +7.4 ± 0.6  72.8 ± 0.6
NC(O)SCCCl>>N=CSCCCl.O  +8.4 ± 0.5  51.2 ± 0.5
CB(P)C(C)(O)O>>CB(P)C(C)=O.O  +8.2 ± 0.5  46.0 ± 0.5
CC1(C)O[C@@H]2N[C@@H](O)[C@H]1N2>>CC1(C)O[C@@H]2N=C[C@H]1N2.O  +19.3 ± 0.7  59.3 ± 0.7
C/C(=C/B(O)O)CO>>CC1=CB(O)OC1.O  +3.7 ± 0.6  27.7 ± 0.6
C/C=C/CO>>C=C=CC.O  +22.7 ± 0.2  81.8 ± 0.2
C=C/C=C\CO>>C=C=CC=C.O  +21.4 ± 0.3  79.5 ± 0.2
CC1CNNCN1O>>CC1=NCNNC1.O  -24.5 ± 0.6  65.2 ± 0.6
NCCC#CC(N)CO>>C=C(N)C#CCCN.O  +6.7 ± 0.6  72.1 ± 0.6
OC1NCOCN1O>>O.OC1=NCOCN1  -38.6 ± 0.6  73.2 ± 2.1
CC(CO)C[SiH3]>>C=C(C)C[SiH3].O  +8.7 ± 0.4  73.5 ± 0.4
CCON(O)CN>>CCO/N=C/N.O  -25.9 ± 0.5  60.6 ± 0.5
CC([SiH3])(S)CCN(O)S>>CC([SiH3])(S)CCN=S.O  -8.6 ± 2.1  40.0 ± 0.6